[R]C#C with pyrrole (addition): calculated barriers against R (electronic energies, gas phase; relative to separate molecules; lowest routes found; ±0.6 kcal/mol)

R = aminomethyl: C#CCN.c1cc[nH]c1 → C=C(CN)C1C=CN=C1

R,barrier / kcal/mol,reaction energy / kcal/mol
H,52.3,-20.9
amino,42.4,-26.6
ethyl,50.8,-19.1
aminomethyl,49.8,-19.9
silyl,50.6,-11.8
vinyl,49.7,-20.8
fluoro,48.5,-39.0